Calculated relative energies of isomers, kJ/mol (electronic energies, gas phase; best shapes found; ±2 kJ/mol)

| isomer | energy |
|---|---|
| N#CC1=NC=CC1 | 0 |
| C#CNC(=C)C#N | 170 |
| N#CC1=[NH+][C-]=CC1 | 234 |
| C#C[N-]C(=C)C#[NH+] | 403 |

| isomer | energy |
|---|---|
| CC1(N)N=CCN1 | 0 |
| CC(=N)NCC=N | 8 |
| C/C(N)=N\CC=N | 21 |
| CC(=N)N1CC1N | 87 |

| isomer | energy |
|---|---|
| C=C(C)[SiH2]SC | 0 |
| CCC1(C)[SiH2]S1 | 11 |
| C[SiH2]CC(C)=S | 19 |
| C[SiH2]C1(C)CS1 | 33 |
| C=C(C[SiH3])SC | 90 |
| CSC1(C)C[SiH2]1 | 132 |
| C=[S+][C-](C)C[SiH3] | 226 |
| C[SH+]C1(C)C[SiH-]1 | 328 |

| isomer | energy |
|---|---|
| BC1CN(C)OCO1 | 0 |
| B/C=C/OCONC | 14 |
| [BH3-]C1C=[O+]CON1C | 86 |

| isomer | energy |
|---|---|
| C[C@@H]1C[C@H](N)C[C@H]1C#N | 0 |
| C/C=C1/CC(C)NC1=N | 29 |
| C/C=C(\C#N)CC(C)N | 47 |

| isomer | energy |
|---|---|
| CC1=NC/C1=C\C=S | 0 |
| CC1=NC/C1=C/C=S | 2 |
| CC1=NCC1=C=CS | 73 |
| C=NC(C)=C=C=CS | 98 |
| C=C=NCC#CCS | 114 |
| CC1=NCC1C1=CS1 | 138 |